Calculated reaction energies (electronic energies, gas phase; products apart; from a machine-learned potential, ±0.7 kcal/mol)

From CCC(C)OC(=O)CC(C)C
→ C/C=C\C.CC(C)CC(=O)O: reaction energy 17.9 kcal/mol
→ C/C=C/C.CC(C)CC(=O)O: reaction energy 16.9 kcal/mol
→ CC(C)C=C=O.CCC(C)O: reaction energy 42.2 kcal/mol
→ CC(C)CC(=O)CCC(C)O: reaction energy 11.6 kcal/mol
→ CC(C)CC(=O)[C@H](C)[C@@H](C)O: reaction energy 10.9 kcal/mol

* * *

From CCC(=O)C(F)/N=C(\O)S
→ CCC(=O)/C=N\C(=O)S.F: reaction energy 12.0 kcal/mol
→ CC[C@]1(O)[C@H](F)N1C(=O)S: reaction energy 16.2 kcal/mol
→ CC[C@]1(O)[C@@H](F)N1C(=O)S: reaction energy 13.3 kcal/mol
→ CCC(=O)C(F)NC(O)=S: reaction energy -10.2 kcal/mol
→ CCC(O)/C(F)=N\C(=O)S: reaction energy -1.6 kcal/mol
→ CCC(=O)C(F)N=C=O.S: reaction energy 5.0 kcal/mol
→ CCC=O.O=C(S)/N=C\F: reaction energy 18.8 kcal/mol
→ CC/C(O)=C(F)/N=C(\O)S: reaction energy 8.9 kcal/mol